Calculated reaction path (electronic energies, gas phase; ±0.03 eV)

C=C(C)C1=CC(=O)OC1=O.O=P([O-])(O)O → C=C(OP(=O)(O)O)C1=CC(=O)OC1=O.[CH3-] (substitution at carbon)

Start (Å)
O -3.9 0.9 1.2
C -3.0 0.2 0.6
O -3.4 -0.7 -0.3
C -2.3 -1.3 -0.8
O -2.4 -2.2 -1.6
C -1.1 -0.6 -0.3
C -1.6 0.3 0.6
C -0.8 1.2 1.4
C 0.7 1.3 1.1
C -1.3 1.9 2.4
H -0.1 -0.9 -0.5
H 1.2 2.0 1.8
H 1.2 0.3 1.1
H 0.8 1.7 0.1
H -2.4 1.9 2.6
H -0.7 2.6 3.0
O 1.7 -1.4 -0.3
P 2.8 -1.2 -1.3
O 4.2 -0.6 -1.0
O 2.1 -0.2 -2.5
O 3.0 -2.6 -2.1
H 2.9 0.3 -2.8
H 2.2 -3.1 -1.9

Saddle point (Å), 3.92 eV above the start
O -2.8 -1.0 1.4
C -2.2 -0.8 0.4
O -2.8 -1.3 -0.8
C -2.0 -1.0 -1.9
O -2.3 -1.3 -3.0
C -0.8 -0.3 -1.4
C -0.9 -0.2 0.0
C -0.1 0.4 1.0
C 0.5 2.3 -0.1
C -0.6 1.0 2.1
H -0.0 0.1 -2.0
H 1.0 2.8 0.6
H 1.1 1.8 -0.9
H -0.5 2.6 -0.5
H -1.6 1.3 2.2
H 0.1 1.3 3.0
O 1.3 -0.0 1.2
P 2.1 -1.1 0.4
O 3.3 -1.5 1.1
O 2.4 -0.3 -1.0
O 1.2 -2.3 0.1
H 3.3 -0.5 -1.3
H 0.3 -2.0 -0.3

Product (Å), +3.06 eV from the start
O -2.9 -0.7 1.6
C -2.4 -0.7 0.5
O -3.1 -0.9 -0.6
C -2.2 -0.7 -1.7
O -2.6 -0.9 -2.9
C -0.9 -0.4 -1.2
C -1.0 -0.3 0.2
C 0.0 -0.1 1.1
C -0.0 3.1 -0.7
C -0.1 -0.0 2.5
H -0.1 -0.1 -1.8
H 0.2 4.2 -0.8
H 0.7 2.4 -0.2
H -1.0 2.7 -1.1
H -1.0 -0.1 2.9
H 0.8 0.2 3.1
O 1.3 0.1 0.5
P 2.2 -1.1 0.3
O 3.1 -1.6 1.4
O 3.1 -0.5 -0.9
O 1.3 -2.2 -0.4
H 4.0 -0.6 -0.7
H 0.5 -1.9 -0.8

Changing bonds at start, saddle and product (Å; atoms numbered as listed): C8-C9 1.50, 2.21, 3.66; C8-O17 4.03, 1.43, 1.42


ClC[C@H]1CNC[C@H](Cl)S1 → C=C1CNCC(Cl)S1.Cl (loss of hydrogen chloride)

Start (Å)
Cl 1.9 0.7 2.9
C 1.3 -0.6 1.9
C 0.3 -0.1 1.0
C 0.8 0.8 -0.1
N -0.2 1.2 -1.1
C -0.8 0.2 -1.8
C -1.5 -0.9 -1.0
Cl -2.9 -0.1 -0.2
S -0.4 -1.7 0.2
H 1.0 -1.4 2.6
H 2.2 -1.0 1.4
H -0.5 0.3 1.6
H 1.6 0.3 -0.6
H 1.2 1.7 0.4
H -0.9 1.8 -0.6
H 0.0 -0.4 -2.4
H -1.5 0.6 -2.5
H -1.9 -1.7 -1.6

Saddle point (Å), 2.70 eV above the start
Cl -0.0 1.0 3.2
C 1.4 -0.5 1.9
C 0.7 -0.4 0.7
C 1.1 0.6 -0.4
N -0.0 1.1 -1.2
C -0.9 0.1 -1.8
C -1.5 -0.9 -0.8
Cl -2.7 0.0 0.2
S -0.3 -1.8 0.2
H 1.2 -1.3 2.6
H 2.2 0.2 2.1
H 0.0 0.2 1.5
H 1.8 0.1 -1.1
H 1.6 1.4 0.0
H -0.6 1.7 -0.6
H -0.3 -0.5 -2.5
H -1.6 0.6 -2.4
H -2.1 -1.7 -1.3

Product (Å), +0.55 eV from the start
Cl -0.5 2.3 2.3
C 1.4 -0.7 1.8
C 0.9 -0.7 0.5
C 1.2 0.4 -0.5
N 0.0 1.0 -1.0
C -0.9 0.1 -1.7
C -1.4 -1.0 -0.8
Cl -2.5 -0.3 0.5
S -0.1 -2.0 -0.0
H 1.2 -1.5 2.5
H 2.1 0.0 2.1
H -0.9 1.1 2.1
H 1.8 -0.0 -1.3
H 1.8 1.2 0.0
H -0.5 1.6 -0.4
H -0.3 -0.4 -2.5
H -1.7 0.6 -2.1
H -2.0 -1.7 -1.3

Bond lengths, start to saddle to product (Å; atoms in order): Cl1-C2 1.79, 2.47, 3.69; C3-H12 1.09, 1.26, 3.02; Cl1-H12 2.87, 1.87, 1.28


CSC1(N)COC1=S → CSC1(CO)NC1=S

Start (Å)
C 1.4 1.4 -1.2
S -0.4 0.9 -1.2
C -0.5 -0.2 0.2
N -0.3 0.6 1.5
C -1.7 -1.0 0.1
O -0.9 -2.2 -0.2
C 0.3 -1.5 0.1
S 1.8 -2.0 0.1
H 1.5 2.1 -0.4
H 2.0 0.5 -1.1
H 1.6 1.9 -2.1
H 0.5 1.2 1.4
H -0.1 -0.0 2.2
H -2.4 -0.8 -0.7
H -2.2 -1.2 1.1

Saddle point (Å), 3.19 eV above the start
C 1.2 1.9 -0.9
S -0.4 1.1 -1.3
C -0.4 -0.2 -0.0
N -0.0 0.1 1.3
C -1.7 -1.0 0.2
O -1.0 -2.0 1.0
C 0.5 -1.3 -0.1
S 1.8 -2.1 -0.4
H 1.2 2.3 0.1
H 2.0 1.2 -1.1
H 1.3 2.7 -1.7
H 0.9 0.4 1.4
H -0.5 -1.2 1.6
H -2.0 -1.5 -0.8
H -2.5 -0.5 0.7

Product (Å), +0.74 eV from the start
C 1.2 1.5 -1.4
S -0.5 1.2 -1.0
C -0.4 -0.2 0.1
N 0.3 -0.0 1.5
C -1.6 -1.0 0.2
O -1.6 -2.0 1.2
C 1.0 -0.7 0.5
S 2.3 -1.4 0.1
H 1.8 1.8 -0.6
H 1.6 0.7 -2.0
H 1.1 2.4 -2.1
H 0.7 0.9 1.8
H -1.2 -1.6 2.0
H -1.8 -1.5 -0.8
H -2.5 -0.3 0.3

Bond lengths, start to saddle to product (Å; atoms in order): N4-H13 1.01, 1.33, 2.22; O6-C7 1.35, 2.02, 2.93; N4-C7 2.57, 2.09, 1.37; O6-H13 3.30, 1.22, 0.96